Computed reactions and their energies (gas phase, electronic energies; relative to the pair in contact; products in contact; ±0.6 kcal/mol)

Reactant: C=[O+]C.CC#CC(C)Cl
Product: C=C=C(C[OH+]C)C(C)Cl
Reaction energy: -18.5 kcal/mol


Reactant: C=[O+]C.CC(Cl)c1ccncc1
Product: C=O.CC(Cl)c1cc[n+](C)cc1
Reaction energy: -40.8 kcal/mol

Reactant: C=[O+]C.CC(Cl)c1ccncc1
Product: C[C@@H](Cl)[C@@H]1[C@@H]2C=[N+]=C[C@H]1COC2
Reaction energy: +1.2 kcal/mol


Reactant: C=[O+]C.CC(S)Cl
Product: CC=[SH+].COCCl
Reaction energy: -7.3 kcal/mol

Reactant: C=[O+]C.CC(S)Cl
Product: COC[SH+]C(C)Cl
Reaction energy: -9.2 kcal/mol

Reactant: C=[O+]C.CC(S)Cl
Product: C[OH+]CCC(S)Cl
Reaction energy: -16.9 kcal/mol


Reactant: C=CCCCl.C=[O+]C
Product: C=[O+]CC(C)CCCl
Reaction energy: -16.6 kcal/mol

Reactant: C=CCCCl.C=[O+]C
Product: C=CC(CCl)C[OH+]C
Reaction energy: -18.2 kcal/mol